Calculated reaction energies (electronic energies, gas phase; relative to separate molecules; products in contact)

reactant: CC/C=C(/[O-])CC=O
product: CC/C=C(/O)C[C-]=O
reaction energy: +119 ± 1 kJ/mol

reactant: CC/C=C(/[O-])CC=O
product: [CH2-]/C(=C\CC)OC=O
reaction energy: +72 ± 1 kJ/mol

reactant: CC/C=C(/[O-])CC=O
product: C/C=C\C(=O)CC[O-]
reaction energy: +74 ± 1 kJ/mol

reactant: CC/C=C(/[O-])CC=O
product: CC/[C-]=C(/O)CC=O
reaction energy: +164 ± 1 kJ/mol

reactant: CC/C=C(/[O-])CC=O
product: C.C=CC(=O)/C=C\[O-]
reaction energy: -6 ± 1 kJ/mol

reactant: CC/C=C(/[O-])CC=O
product: [CH2-]C/C=C(/O)CC=O
reaction energy: +244 ± 8 kJ/mol

reactant: C/N=c1/onc(F)s1.OC1=NNC1=S
product: CNC1(N2NC(=S)C2=O)ON=C(F)S1
reaction energy: -112 ± 4 kJ/mol

reactant: C/N=c1/onc(F)s1.OC1=NNC1=S
product: C=N[C@@]1([C@@]2(S)NN=C2O)ON=C(F)S1
reaction energy: -38 ± 4 kJ/mol

reactant: C/N=c1/onc(F)s1.OC1=NNC1=S
product: C=N[C@@]1(N2NC(=S)[C@H]2O)ON=C(F)S1
reaction energy: -59 ± 4 kJ/mol